Lowest calculated barriers found (gas phase, electronic energies; reactants and products apart; closed-shell steps only)

Start: CCC1(C)CN1N=O

| product | barrier (kJ/mol) | reaction energy (kJ/mol) |
|---|---|---|
| C/C=C(/C)C/N=N/O | 176 ± 3 | -76 ± 2 |
| C=C(CC)C/N=N/O | 184 ± 2 | -69 ± 2 |
| C/C=C(\C)C/N=N/O | 186 ± 2 | -77 ± 2 |
| C=C(CC)CNN=O | 208 ± 2 | -70 ± 2 |

* * *

Start: ON1CCO[C@H]2O[C@H]21

| product | barrier (kJ/mol) | reaction energy (kJ/mol) |
|---|---|---|
| O=CC1OCCN1O | 118 ± 2 | -44 ± 2 |
| O=C1CN(O)CCO1 | 150 ± 2 | -136 ± 2 |
| C1=N[C@@H]2O[C@@H]2OC1.O | 279 ± 2 | -92 ± 2 |
| C=CN(O)[C@@H]1O[C@@H]1O | 337 ± 2 | +35 ± 2 |
| CCO[C@H]1O[C@H]1N=O | 460 ± 2 | +93 ± 2 |

* * *

Start: C/C=C(\C)BS.C=C(N)C(O)=S

| product | barrier (kJ/mol) | reaction energy (kJ/mol) |
|---|---|---|
| C/C(=[BH-]/S)C(C)CC(=[NH2+])C(O)=S | 67 ± 4 | +30 ± 9 |
| C[C@H]1SC(O)=C(N)C[C@]1(C)BS | 71 ± 4 | -84 ± 4 |
| C/C=C(\C)B(S)S/C(O)=C(\C)N | 94 ± 4 | -129 ± 4 |
| C/C(=B\S)[C@H](C)[C@@](C)(N)C(O)=S | 171 ± 4 | +37 ± 4 |

* * *

Start: C#CSC(=C)C1(OC)CCN1

| product | barrier (kJ/mol) | reaction energy (kJ/mol) |
|---|---|---|
| C#CS/C(C)=C1\CCN1.C=O | 200 ± 3 | +33 ± 3 |
| C#CSC(=C)C(=N)OC.C=C | 230 ± 9 | +15 ± 3 |
| C=C1S[C]C[C@H]2CN[C@@]12OC | 260 ± 3 | +21 ± 3 |

* * *

Start: N[C@H]1N[C@@](O)([SiH3])C1=O

| product | barrier (kJ/mol) | reaction energy (kJ/mol) |
|---|---|---|
| NC(N)C(=O)C(=O)[SiH3] | 168 ± 2 | -46 ± 2 |
| N=CN.O=C=C(O)[SiH3] | 185 ± 3 | +65 ± 2 |
| N[C@H]1NC(=O)[C@@]1(O)[SiH3] | 210 ± 2 | -74 ± 2 |
| NC(C=O)NC(O)=[SiH2] | 234 ± 2 | +57 ± 2 |
| N=C(O)[SiH3].[C-]#[O+].[CH]N | 237 ± 2 | +177 ± 2 |

* * *

Start: CC=C=NOC(F)F

| product | barrier (kJ/mol) | reaction energy (kJ/mol) |
|---|---|---|
| CCC#N.O=C(F)F | 88 ± 3 | -259 ± 2 |
| CC(F)C#N.O=CF | 137 ± 2 | -204 ± 2 |

* * *

Start: C[C@H](N)[C@H]1COC[C@@]1(C)F

| product | barrier (kJ/mol) | reaction energy (kJ/mol) |
|---|---|---|
| C=C1COC[C@@H]1[C@H](C)N.F | 234 ± 3 | +74 ± 3 |
| CC1=COC[C@@H]1[C@H](C)N.F | 251 ± 3 | +55 ± 3 |
| C/C=C1/COCC1(C)F.N | 291 ± 3 | +67 ± 3 |
| C.C[C@@]1(F)COC[C@@H]1C=N | 365 ± 9 | +66 ± 3 |
| CC1(F)CCOC1.CC=N | 441 ± 3 | +76 ± 3 |
| C[C@H]1COC[C@@](C)(F)[C@H]1N | 480 ± 3 | -22 ± 3 |

* * *

Start: C/N=C(/C)C(=O)P(N)C(C)Cl

| product | barrier (kJ/mol) | reaction energy (kJ/mol) |
|---|---|---|
| C=N/C(C)=C(\O)P(N)C(C)Cl | 160 ± 3 | +6 ± 3 |
| C/N=C(C)\C(O)=P\N.C=CCl | 232 ± 3 | +145 ± 3 |
| C=[NH+]/C(C)=C(\[O-])P(N)C(C)Cl | 270 ± 3 | +30 ± 3 |